[R]C1=CC1 with dimethylborane (addition): calculated barriers for 11 substituents R (gas phase, no zero-point energy; relative to separate molecules; lowest routes found; ±3 kJ/mol)

R = silyl: CBC.[SiH3]C1=CC1 → CB(C)[C@H]1C[C@@H]1[SiH3]

| R | barrier (kJ/mol) | reaction energy (kJ/mol) |
|---|---|---|
| fluoro | -7 | -283 |
| methoxycarbonyl | 10 | -286 |
| aminomethyl | -5 | -261 |
| silyl | -7 | -250 |
| acetyl | 2 | -279 |
| H | -9 | -271 |
| methylsulfonyl | -4 | -296 |
| acetoxy | -12 | -279 |
| tert-butyl | -9 | -255 |
| ethyl | -11 | -259 |
| carbamoyl | 7 | -279 |